Isomers by computed energy, kcal/mol (gas phase, no zero-point energy; best shapes found; from a machine-learned potential)

C=C1C=CC=C1OC(F)(F)F < C#C/C=C/C=C/OC(F)(F)F < C#C[C@H]1C=C[C@@H]1OC(F)(F)F < C=C=CC=C=COC(F)(F)F
0.0, 30.9 ± 0.8, 43.7 ± 0.8, 48.5 ± 0.8

CC1=CSC(C)C1 < CC1=CSCCC1 < C=CC/C(C)=C\S < C[C@H]1C[C@@]1(C)C=S
0.0, 0.1 ± 0.5, 21.8 ± 0.5, 23.6 ± 0.5

F/C=C/C=C/CCl < C=C/C=C\C(F)Cl < FC/C=C\C=C/Cl < F[C@H]1C=C[C@@H]1CCl
0.0, 0.8 ± 0.5, 2.0 ± 0.5, 9.4 ± 0.5

C/C=C/C=C/NC(C)=O < C/C=C/C=C/N=C(\C)O < C/C=C/C/C=N/C(C)=O
0.0, 11.7 ± 0.6, 11.9 ± 0.6

CC1=[O+][C@](C)(O)[C@@](C)(Br)C1 < CC(=O)/[O+]=C(/C)CC(C)Br < CC(=[OH+])O/C(C)=C\C(C)Br < C=C(O)/[O+]=C(/C)CC(C)Br < C=C(CC(C)Br)[OH+]C(C)=O
0.0, 13.1 ± 0.7, 15.6 ± 0.7, 33.4 ± 0.7, 33.5 ± 0.7

C=C(C)C(O)C(=O)F < CC1(C)OC1C(=O)F < C=C1C[C@](O)(F)[C@H]1O < C=C(C)/C(O)=C(\O)F < C=C(C)[C@H]1O[C@]1(O)F
0.0, 7.5 ± 0.6, 20.5 ± 0.6, 21.8 ± 0.6, 24.4 ± 0.6

C=C(C#N)C(=O)S < N#C/C(C=O)=C\S < N#CC(=C=O)CS < N=C=C1CSC1=O < N#CC(C#[O+])C[S-]
0.0, 3.9 ± 0.5, 10.6 ± 0.5, 15.0 ± 0.5, 53.3 ± 2.1

CS/C(Cl)=C1/C=CCC1 < C=C/C=C\C=C(/Cl)SC < CS/C(Cl)=C1/C=CC1C < CSC#C/C=C\C(C)Cl < C/C=C\C=C=C(Cl)SC < C=CC1C/C1=C(\Cl)SC < CSC(C)/C=C\C#CCl < C=[S+][C-](Cl)/C=C/C=C\C
0.0, 16.4 ± 0.6, 26.9 ± 0.6, 29.7 ± 0.6, 33.0 ± 0.6, 39.6 ± 0.6, 40.8 ± 0.6, 44.8 ± 0.6

CC[C@]1(C)S[C@@H]1N(O)S < C/C=C(/C)C(S)N(O)S < C/C=C(/C)C([S-])[NH+](O)S
0.0, 4.8 ± 0.6, 21.9 ± 0.6

CN(C(=O)Cl)N(N)CN < CN1N(N)CNC1(O)Cl < CN1N(CN)NC1(O)Cl
0.0, 11.9 ± 0.6, 23.4 ± 0.6